Calculated reactions, lowest barriers found (gas phase, electronic energies; reactants and products apart; closed-shell steps only)

# CC(=N)C1=C(C)CC(C)C1
→ C=C1CC(C)C/C1=C(\C)N: Ea = 44.8 ± 0.7 kcal/mol; reaction energy 3.8 ± 0.7 kcal/mol  ([1,5] hydrogen shift)
→ C[C@@H]1C[C@H](C)[C@@]2(CC2=N)C1: Ea = 82.0 ± 2.1 kcal/mol; reaction energy 27.1 ± 0.7 kcal/mol
→ C.CC1=C(C#N)CC(C)C1: Ea = 88.8 ± 2.1 kcal/mol; reaction energy 1.5 ± 0.7 kcal/mol  (loss of methane)

---

# C=CCCN=C=O.F
→ C=CCCNC(=O)F: Ea = 30.3 ± 0.6 kcal/mol; reaction energy -16.9 ± 0.6 kcal/mol  (addition)
→ C=CCC/N=C(/O)F: Ea = 38.5 ± 0.6 kcal/mol; reaction energy 4.0 ± 0.6 kcal/mol  (addition)
→ CC(F)CCN=C=O: Ea = 47.1 ± 0.6 kcal/mol; reaction energy -16.9 ± 0.6 kcal/mol  (addition)
→ O=C=NCCCCF: Ea = 51.4 ± 0.6 kcal/mol; reaction energy -12.4 ± 0.6 kcal/mol  (addition)

---

# CCCN=C=O.O=[O+][O-]
→ CCC(N=C=O)OOO: Ea = 20.6 ± 2.1 kcal/mol; reaction energy -49.6 ± 0.6 kcal/mol  (addition)
→ CCCN1OOOC1=O: Ea = 25.2 ± 0.6 kcal/mol; reaction energy -17.9 ± 0.6 kcal/mol  ([3+2] cycloaddition)
→ O=C=NCCCOOO: Ea = 27.4 ± 2.1 kcal/mol; reaction energy -43.8 ± 0.6 kcal/mol  (addition)
→ CCCOOON=C=O: Ea = 78.7 ± 0.7 kcal/mol; reaction energy 4.2 ± 0.6 kcal/mol

---

# C=C[C@@](C)([C@@H](C)CC)[Si@H](O)F
→ C/C=C(\C)C(C)CC.O=[SiH]F: Ea = 39.3 ± 0.8 kcal/mol; reaction energy 41.7 ± 0.8 kcal/mol
→ C=C[C@@H](C)[C@@H](C)CC.O=[SiH]F: Ea = 74.4 ± 0.8 kcal/mol; reaction energy 45.4 ± 0.8 kcal/mol
→ C=C[C@H]([C@@H](C)CC)[Si@@](C)(O)F: Ea = 82.2 ± 0.8 kcal/mol; reaction energy -13.3 ± 0.8 kcal/mol
→ C/C=C\C.C=C[C@H](C)[Si@H](O)F: Ea = 97.4 ± 0.8 kcal/mol; reaction energy 21.9 ± 0.8 kcal/mol
→ C[C@H]1[C@H](C)[C@H](C)[C@@]1(C)[Si@H](O)F: Ea = 100.3 ± 0.8 kcal/mol; reaction energy -0.1 ± 0.8 kcal/mol

---

# C=COC.O=C=NCCl
→ COCCC(=O)/N=C\Cl: Ea = 32.8 ± 0.7 kcal/mol; reaction energy -12.7 ± 0.6 kcal/mol  (addition)
→ COC(C)C(=O)/N=C\Cl: Ea = 42.4 ± 0.7 kcal/mol; reaction energy -12.9 ± 0.6 kcal/mol  (addition)
→ COC1CN(CCl)C1=O: Ea = 47.2 ± 0.6 kcal/mol; reaction energy -11.9 ± 0.6 kcal/mol  ([2+2] cycloaddition)
→ CO/C=C/C(O)=N\CCl: Ea = 54.9 ± 0.6 kcal/mol; reaction energy -9.8 ± 0.6 kcal/mol  (addition)
→ C=C(OC)C(=O)NCCl: Ea = 61.0 ± 0.6 kcal/mol; reaction energy -24.5 ± 0.6 kcal/mol  (addition)

---

# CCCOC(C)N(C)O
→ C=NC(C)OCCC.O: Ea = 61.4 ± 0.6 kcal/mol; reaction energy -20.9 ± 0.6 kcal/mol  (loss of water)
→ CCCOC1CN1C.O: Ea = 88.9 ± 2.1 kcal/mol; reaction energy -4.0 ± 0.6 kcal/mol  (loss of water)
→ CC(=O)N(C)O.CCC: Ea = 100.2 ± 0.6 kcal/mol; reaction energy -11.1 ± 0.6 kcal/mol

---

# C=C1[C@@H](N)[C@@]2(C)[C@H](O)[C@@]12C
→ CC1=C(O)C1(C)/C(C)=C/N: Ea = 70.5 ± 0.8 kcal/mol; reaction energy 14.9 ± 0.7 kcal/mol
→ CC1=C(C)C(N)C(C)=C1O: Ea = 74.5 ± 0.7 kcal/mol; reaction energy -38.3 ± 0.7 kcal/mol
→ C=C[C@]1(C)[C@@H](O)[C@]1(C)C=N: Ea = 89.7 ± 0.7 kcal/mol; reaction energy -5.4 ± 0.7 kcal/mol

---

# CC(=O)NCN=C=O.c1cc[nH]c1
→ CC(=O)N/C=N\C(=O)C1CC=CN1: Ea = 41.1 ± 0.9 kcal/mol; reaction energy 3.6 ± 0.9 kcal/mol  (addition)
→ CC(=O)NCN([C]O)C1C=CN=C1: Ea = 78.2 ± 0.9 kcal/mol; reaction energy 46.6 ± 0.9 kcal/mol  (addition)